Lowest calculated barriers found (electronic energies, gas phase; products apart; machine-learned potential)

**C=C1SC(=O)NCC1(C)Cl**

| product | barrier (kJ/mol) | reaction energy (kJ/mol) |
|---|---|---|
| C=C1SC(O)=NCC1(C)Cl | 189 ± 3 | 45 ± 3 |
| C=C1SC(=O)NC=C1C.Cl | 222 ± 3 | 35 ± 3 |
| C=C(S)C(C)(Cl)CN=C=O | 261 ± 3 | 51 ± 3 |
| CC(=S)C(C)(Cl)CN=C=O | 265 ± 3 | 40 ± 3 |
| C=C1SC(=O)N[C@@H](Cl)[C@H]1C | 268 ± 3 | -8 ± 3 |
| C=C1SC(=O)NCC1CCl | 310 ± 3 | 2 ± 3 |
| C=NC(=O)SC(=C)C(C)Cl | 458 ± 3 | 119 ± 3 |

**C[C@@](N)(CO)C[C@@](C)(N)O**

| product | barrier (kJ/mol) | reaction energy (kJ/mol) |
|---|---|---|
| CC(=O)CC(C)(N)CO.N | 181 ± 3 | 22 ± 3 |
| CC(=N)CC(C)(N)CO.O | 190 ± 3 | 46 ± 3 |
| C/C(=C\C(C)(N)O)CO.N | 290 ± 3 | 89 ± 3 |
| C=C(O)CC(C)(N)CO.N | 307 ± 3 | 57 ± 3 |
| C[C@](N)(O)C[C@](C)([NH3+])[CH-]O | 319 ± 3 | 282 ± 3 |
| C.CC(N)(CO)CC(N)=O | 341 ± 3 | -38 ± 3 |

**CC1N(C)NN1O**

| product | barrier (kJ/mol) | reaction energy (kJ/mol) |
|---|---|---|
| CC1N=NN1C.O | 134 ± 2 | -146 ± 2 |
| CC(N=O)N(C)N | 176 ± 2 | -69 ± 2 |
| C/C=N\C.N=NO | 184 ± 9 | -103 ± 2 |